Calculated start, saddle point and product (gas phase, no zero-point energy; ±0.6 kcal/mol)

C[C@@]1(Cl)C(=O)S[C@]12CS2 → CC1(Cl)C(=O)SCC1=S

Reactant (Å):
C 1.08 -1.31 0.16
C -0.21 -0.55 -0.03
Cl -0.99 -1.04 -1.55
C -1.15 -0.71 1.18
O -1.74 -1.64 1.61
S -0.98 0.99 1.72
C -0.09 0.98 0.14
C -0.29 1.99 -0.91
S 1.39 1.91 -0.20
H 1.77 -1.08 -0.65
H 1.54 -1.02 1.11
H 0.87 -2.38 0.18
H -0.86 2.87 -0.66
H -0.37 1.64 -1.93

Transition state (Å), 45.4 kcal/mol above it:
C 1.19 -1.29 0.32
C -0.01 -0.51 -0.15
Cl -0.53 -1.09 -1.76
C -1.14 -0.60 0.88
O -1.85 -1.52 1.13
S -1.03 1.00 1.66
C 0.21 0.99 -0.16
C -0.77 1.87 -0.67
S 1.64 1.80 -0.56
H 2.01 -1.15 -0.38
H 1.50 -0.93 1.30
H 0.94 -2.35 0.39
H -0.75 2.89 -0.36
H -1.45 1.55 -1.46

Product (Å), at -11.8 kcal/mol:
C 1.16 -1.41 0.10
C 0.04 -0.45 -0.19
Cl -0.77 -0.88 -1.75
C -1.08 -0.53 0.87
O -1.35 -1.51 1.49
S -1.88 1.04 1.06
C 0.40 1.01 -0.32
C -0.82 1.88 -0.15
S 1.88 1.59 -0.58
H 1.90 -1.38 -0.70
H 1.64 -1.13 1.03
H 0.75 -2.41 0.19
H -0.55 2.86 0.22
H -1.35 1.97 -1.09

Bond lengths, start to saddle to product (Å; atoms in order): S6–C7 1.81, 2.20, 2.67; C8–S9 1.82, 2.42, 2.75; S6–C8 2.90, 2.50, 1.82